Calculated relative energies of isomers, kcal/mol (gas phase, electronic energies; best shapes found; machine-learned potential, ±0.8 kcal/mol)

| isomer | energy |
|---|---|
| C=C1O[C@@H](Cl)C[C@H](N)C1=O | 0.0 |
| CC(=N)OC(Cl)CC=C=O | 6.3 |
| C[C@@]12N[C@@H](C[C@H](Cl)O1)C2=O | 11.1 |
| CC(=C=O)OC(Cl)CC=N | 31.2 |